Isomers, calculated energies in eV (gas phase, no zero-point energy; best shapes found; machine-learned potential)

CSC(O)(C#N)C[N+](=O)[O-] < CSC(O)(C#N)CON=O < CS(=O)C(O)(C#N)CN=O < CSC(O)(C#N)/C=[N+](\[O-])O < CSC(O)(C#N)/C=[N+](/[O-])O < CON1CC(O)(C#N)SO1 < CS[N+]([O-])(O)CC(=O)C#N < CO[N+]1([O-])CC(O)(C#N)S1 < C=[S+]C(O)(C#N)CN([O-])O
0.00, 0.07 ± 0.03, 0.44 ± 0.03, 0.52 ± 0.03, 0.78 ± 0.03, 0.99 ± 0.03, 1.48 ± 0.03, 1.73 ± 0.03, 2.38 ± 0.09

CC1C(=O)NCCC1=S < CCC(=O)NCC=C=S < C/C=C1\NCCC(=S)O1 < C=CC(=S)OC(=N)CC < CC=C=NCCC(=O)S ≈ C/C=C1\NCC=C(S)O1 < CC=C=NCCC(O)=S < C/C=C(/O)NCC=C=S
0.00, 0.98 ± 0.03, 1.20 ± 0.03, 1.33 ± 0.03, 1.59 ± 0.03, 1.59 ± 0.03, 1.69 ± 0.03, 2.15 ± 0.03